Calculated reactions, lowest barriers found (gas phase, no zero-point energy; relative to separate molecules; products apart, ions in contact; ±2 kJ/mol)

Br.N#CCBr

| product | barrier (kJ/mol) | reaction energy (kJ/mol) | kind |
|---|---|---|---|
| N=C(Br)CBr | 135 | -33 | addition |
| BrCBr.C#N | 325 | 37 |  |

C#CN1CNC(N)(Cl)O1

| product | barrier (kJ/mol) | reaction energy (kJ/mol) | kind |
|---|---|---|---|
| C#CN1C[NH+]=C(N)O1.[Cl-] | 29 | -39 | dissociation |
| C#CN(O)CNC(=N)Cl | 197 | -6 |  |